Calculated reactions, lowest barriers found (electronic energies, gas phase; relative to separate molecules; products apart, ions in contact; closed-shell steps only)

**C[C@]12OCC[Si@H]1C2=S**
→ C=C1C(=S)[SiH]1CCO: barrier 66 ± 1 kcal/mol   reaction energy 9 ± 1 kcal/mol

---

**CNC(N)=C=C=C(Cl)C=O**
→ CNC(=N)C#CC(Cl)C=O: barrier 42 ± 1 kcal/mol   reaction energy -2 ± 1 kcal/mol  ([1,5] hydrogen shift)
→ CNC(=N)C=C=C(Cl)C=O: barrier 43 ± 1 kcal/mol   reaction energy -8 ± 1 kcal/mol  ([1,3] hydrogen shift)
→ C=[NH+]C(N)=C=C/C(Cl)=C\[O-]: barrier 44 ± 1 kcal/mol   reaction energy 35 ± 1 kcal/mol  ([1,5] hydrogen shift)
→ C[NH2+]C(=N)C#C/C(Cl)=C\[O-]: barrier 48 ± 1 kcal/mol   reaction energy 19 ± 1 kcal/mol  ([1,3] hydrogen shift)
→ C[NH2+]C(=N)C#C/C(Cl)=C/[O-]: barrier 48 ± 1 kcal/mol   reaction energy 30 ± 1 kcal/mol  ([1,3] hydrogen shift)
→ C/N=C(/[NH3+])C#C/C(Cl)=C/[O-]: barrier 49 ± 1 kcal/mol   reaction energy 34 ± 1 kcal/mol  ([1,3] hydrogen shift)
→ C/N=C(/N)C#C/C(Cl)=C\O: barrier 49 ± 1 kcal/mol   reaction energy -2 ± 1 kcal/mol

---

**CCC(NC)(ONSC)SN**
→ C/C=C(/NC)ONSC.[NH3+][S-]: barrier 76 ± 1 kcal/mol   reaction energy 38 ± 1 kcal/mol

---

**C=C1SSC23OP12=C3F.CC(N)COP**
→ CC(N)COPC1(C)SSC23OP12=C3F: barrier 25 ± 1 kcal/mol   reaction energy -30 ± 1 kcal/mol  (addition)
→ NC(CCC1SSC23OP12=C3F)COP: barrier 74 ± 1 kcal/mol   reaction energy -19 ± 1 kcal/mol  (addition)
→ CC(N)(COP)C1(C)SSC23OP21=C3F: barrier 86 ± 1 kcal/mol   reaction energy -24 ± 1 kcal/mol  (addition)

---

**C=C(C)C(=C=N)CC**
→ CCC(C#N)=C(C)C: barrier 39 ± 1 kcal/mol   reaction energy -27 ± 1 kcal/mol  ([1,5] hydrogen shift)
→ C=C(C)C1(CC)C=N1: barrier 64 ± 1 kcal/mol   reaction energy 19 ± 1 kcal/mol

---

**COC1(C)PNC1=O**
→ COC(C)=P.N=C=O: barrier 55 ± 1 kcal/mol   reaction energy 13 ± 1 kcal/mol  (retro-[2+2] cycloaddition)
→ CC1=P2=[NH+]C12[O-].CO: barrier 57 ± 1 kcal/mol   reaction energy 17 ± 1 kcal/mol  (loss of methanol)
→ COC1(C)[PH]2=NC21O: barrier 58 ± 1 kcal/mol   reaction energy 13 ± 1 kcal/mol
→ C=O.CC1=[PH]2NC12O: barrier 70 ± 1 kcal/mol   reaction energy 34 ± 1 kcal/mol  (loss of formaldehyde)
→ COC(C)(C=O)P=N: barrier 71 ± 1 kcal/mol   reaction energy 20 ± 1 kcal/mol
→ CO[C@]1(C)P2N[C@@]21O: barrier 77 ± 1 kcal/mol   reaction energy 42 ± 1 kcal/mol

---

**C=C1OOSP[C@H](O)[C@@H]1N**
→ C=C([O-])[C@@H](N)[C@@H](O)P[S+]=O: barrier 9 ± 1 kcal/mol   reaction energy -21 ± 2 kcal/mol  (ring opening)
→ CC(=O)C=[NH2+].O=S=[PH]=C[O-]: barrier 37 ± 1 kcal/mol   reaction energy -22 ± 2 kcal/mol
→ C=C(OO)[C@@H](N)[C@@H](O)P=S: barrier 52 ± 1 kcal/mol   reaction energy -8 ± 1 kcal/mol

---

**N=CC1(O)CC1.SC1CN=C1Cl**
→ OC1([C@H](Cl)NC2=NC[C@H]2S)CC1: barrier 31 ± 1 kcal/mol   reaction energy -27 ± 1 kcal/mol
→ OC1(CN[C@]2(Cl)N=C[C@H]2S)CC1: barrier 46 ± 1 kcal/mol   reaction energy -12 ± 1 kcal/mol  (addition)